Isomers, calculated energies in kcal/mol (gas phase, no zero-point energy; best shapes found; from a machine-learned potential)

C/C([O-])=N/CC#N  0.0
CC(=O)N[CH-]C#N  14.9 ± 0.5
C=C([O-])NCC#N  20.4 ± 0.5
C[C@@]1([O-])N[C@@H]1C#N  34.9 ± 0.5
CC(C#N)N[C-]=O  36.9 ± 0.5

CNCOC=O  0.0
OC1CNCO1  5.7 ± 0.4
O=CCNCO  11.5 ± 0.4
C=NCC(O)O  12.3 ± 0.4
O/C=C/NCO  22.4 ± 0.4

O=C1CC(=O)N(c2ccncc2)C(=O)N1  0.0
O=C1CC(O)=NC(=O)N1c1ccncc1  13.4 ± 1.1
O=C1CC(=O)N(c2ccncc2)C(O)=N1  18.2 ± 1.1

CC/N=C(/S)C(C)=O  0.0
C/N=C1\SC1(C)OC  19.8 ± 0.6
C=N/C(S)=C(/C)OC  26.2 ± 0.6
C=[NH+]/C([S-])=C(/C)OC  32.5 ± 0.6

C=C1[C@H](C)CS[C@@H]1C  0.0
C=C(C)[C@@]1(C)S[C@@H]1C  11.5 ± 0.6
CC(C)=C1CSC1C  12.7 ± 0.6
C=C(C)C(=C)C(C)S  17.2 ± 0.6
CC1=C(C(C)S)CC1  21.4 ± 0.6

C=C=CCCC=C=O  0.0
C#C[C@@H]1CC[C@@H]1C=O  4.7 ± 0.3
C1=CCC/C=C\OC=1  6.0 ± 0.3
C1=CCC/C=C/OC=1  23.6 ± 0.3